Lowest calculated barriers found (gas phase, electronic energies; products apart, ions in contact; closed-shell steps only; machine-learned potential)

{
 "reactant": "CO[C@@]1(C)[C@@H](C)C[C@@H]1O",
 "reactions_kcal_mol": [
  {
   "product": "C/C=C(/C)OC.C=CO",
   "barrier": 64.4,
   "reaction_energy": 20.5,
   "error": 2.0,
   "type": "retro-[2+2] cycloaddition"
  },
  {
   "product": "COC(C)(C=O)C(C)C",
   "barrier": 76.8,
   "reaction_energy": -8.9,
   "error": 0.4
  },
  {
   "product": "CO[C@]1(C)C=C[C@@H]1C.O",
   "barrier": 77.9,
   "reaction_energy": 20.1,
   "error": 0.4,
   "type": "loss of water"
  },
  {
   "product": "CO[C@@H](C)[C@@H](C)CC=O",
   "barrier": 79.8,
   "reaction_energy": -9.8,
   "error": 0.4
  }
 ]
}

* * *

{
 "reactant": "CC[C@@]1(C)C=N[C@@H](C)CC1",
 "reactions_kcal_mol": [
  {
   "product": "C.CCC1=CN=C(C)CC1",
   "barrier": 76.0,
   "reaction_energy": 12.7,
   "error": 0.7,
   "type": "loss of methane"
  },
  {
   "product": "C=C/N=C\\C(C)(CC)CC",
   "barrier": 118.2,
   "reaction_energy": 25.2,
   "error": 0.8
  }
 ]
}

* * *

{
 "reactant": "C=C=CC(C)O/N=C\\S",
 "reactions_kcal_mol": [
  {
   "product": "C=C(/C=C/C)C(S)N=O",
   "barrier": 39.4,
   "reaction_energy": -2.3,
   "error": 0.7,
   "type": "[3,3] sigmatropic shift"
  },
  {
   "product": "C=C(/C=C\\C)C(S)N=O",
   "barrier": 42.0,
   "reaction_energy": 0.7,
   "error": 0.7,
   "type": "[3,3] sigmatropic shift"
  },
  {
   "product": "C=C=CCC.O=NC=S",
   "barrier": 66.1,
   "reaction_energy": 40.0,
   "error": 2.1
  }
 ]
}

* * *

{
 "reactant": "CN(C)[C@@]1(CS)NC[C@H]1Br",
 "reactions_kcal_mol": [
  {
   "product": "CN(C)[C@]1(S)C[C@H](Br)CN1",
   "barrier": 50.9,
   "reaction_energy": -22.0,
   "error": 0.7
  },
  {
   "product": "CN(C)[C@@]1(S)CNC[C@H]1Br",
   "barrier": 60.8,
   "reaction_energy": -17.1,
   "error": 0.7
  },
  {
   "product": "C[NH+](C)C1(CS)C=CN1.[Br-]",
   "barrier": 63.9,
   "reaction_energy": 8.1,
   "error": 0.8,
   "type": "loss of bromide"
  },
  {
   "product": "CN(C)C1=NCC1Br.CS",
   "barrier": 65.4,
   "reaction_energy": 7.3,
   "error": 0.7,
   "type": "loss of methanethiol"
  }
 ]
}